[1,3] hydrogen shift, calculated (gas phase, electronic energies; closed-shell steps only)

(reaction energy; kcal/mol)
C/[O+]=C(\O)CCC(=O)O → C/[O+]=C(\O)CC=C(O)O: 26.5 ± 0.4
CC(=O)CC#[NH+] → C=C(O)CC#[NH+]: 8.5 ± 0.4
C[BH2-]OC(=[NH2+])CCO → C[BH2-]O/C([NH3+])=C\CO: 39.2 ± 0.6
C/N=N/CC(C)P → C=NNCC(C)P: 2.8 ± 0.5
CS(=O)/C=C/P → C[S+](O)/[C-]=C/P: 37.9 ± 0.4
CC(C)/C=C/P → CC(C)CC=P: -0.9 ± 0.4
C=C(P)C(C)(C)SC → CSC(C)(C)C(C)=P: -2.8 ± 0.6
CC#CC(C)(C)N(C)C(N)=O → CC#CC(C)(C)[NH+](C)C(=N)[O-]: 22.5 ± 0.8
CC(=O)CC=C=C(F)Br → C/C(O)=C/C=C=C(F)Br: 5.0 ± 0.6